Loss of hydrogen bromide, calculated (gas phase, no zero-point energy; products apart; closed-shell steps only)

(reaction energy, barrier; kcal/mol)
C=C(CC)[C@]1(Br)C[C@@H]1F | Br.C=C(CC)C1=CC1F | 31 ± 1 | 60 ± 1
CPOC(C)(Br)C(=O)N=O | Br.C=C(OPC)C(=O)N=O | 19 ± 2 | 44 ± 2
C=C(C)[C@H](C)[C@@](F)(Br)NC | Br.C=C(C)C(C)/C(F)=N\C | 15 ± 1 | 18 ± 1
O=C=NNCBr | Br.C=NN=C=O | 12 ± 1 | 33 ± 1
C/N=C(/C)C(Br)CCNN | Br.C=N/C(C)=C\CCNN | 22 ± 1 | 59 ± 1
CCB(C)O[C@H](CC)[C@H](C)Br | Br.C/C=C(/CC)OB(C)CC | 20 ± 1 | 55 ± 1
CC1=C(F)CC(Br)C1 | Br.CC1=C(F)C=CC1 | 18 ± 1 | 54 ± 1
CC(Br)CP | Br.C=CCP | 23 ± 1 | 52 ± 1
CN1N=C[C@H](O)[C@H]1Br | Br.Cn1cc(O)cn1 | -3 ± 1 | 21 ± 1
CC1=C(F)CC(Br)C1 | Br.CC1=C(F)CC=C1 | 18 ± 1 | 54 ± 1